Ring closure (ring of 5), calculated (gas phase, no zero-point energy; machine-learned potential)

(reaction energy; eV)
CC1=NC(=O)C(=S)C2(C)C=C12 | CC1=C2[C@@H]3OC(=N1)C(=S)[C@]23C | 2.13 ± 0.09
CC(=O)N([N+]#N)[B-](F)(F)F | Cc1onn[n+]1[B-](F)(F)F | 0.31 ± 0.03
C=NC(=S)C(S)NC | C[NH+]1CN=C([S-])C1S | 0.15 ± 0.02
CNC(=C=N)C1=C(C)OC1 | CNC1=C2COC2(C)N[C]1 | 0.62 ± 0.03